Computed barriers and reaction energies (gas phase, electronic energies; relative to the pair in contact; products in contact; machine-learned potential, ±3 kJ/mol)

CN(C)/C=C/C[C:1](C)=O.N#C[CH2-:2] → CN(C)/C=C/C[C:1](C)([O-])[CH2:2]C#N (addition): formed C1-C2; barrier 30 kJ/mol; energy change -34 kJ/mol

CN(C)/C=C/CC(=O)[CH3:1].N#C[CH2-:2] → CN(C)/C=C/CC([O-])=[CH2:1].N#C[CH3:2] (hydrogen transfer between molecules): broken C1-H3; formed H3-C2; barrier 54 kJ/mol; energy change -27 kJ/mol

CN(C)/[CH:1]=C/C1CO1.[OH-:2] → CN(C)/[C-:1]=C/C1CO1.[OH2:2] (hydrogen transfer between molecules): broken C1-H3; formed H3-O2; barrier 42 kJ/mol; energy change +38 kJ/mol

CN(C)/C=[CH:1]/C1CO1.[OH-:2] → CN(C)/C=[C-:1]/C1CO1.[OH2:2] (hydrogen transfer between molecules): broken C1-H3; formed H3-O2; barrier 49 kJ/mol; energy change +37 kJ/mol

CN(C)/[CH:1]=C/[CH:2]1C[O:3]1.[OH-:4] → CN(C)[CH:1](/C=[CH:2]/C[O-:3])[OH:4] (two become one): broken C2-O3; formed C1-O4; barrier 92 kJ/mol; energy change -64 kJ/mol

CN(C)/C=[CH:1]/C1CO1.[OH-:2] → CN(C)[CH-][C@@H:1]([C@H]1CO1)[OH:2] (addition): formed C1-O2; barrier 105 kJ/mol; energy change +83 kJ/mol